Calculated reactions, lowest barriers found (electronic energies, gas phase; products apart; ±3 kJ/mol)

product, barrier, reaction energy (kJ/mol)

Reactions of [BH3-]/[O+]=C(/Cl)CC(=O)OC
BOC(CC(=O)Cl)OC	230	-127
B.COC(=O)C=C=O.Cl	236	136